[1,4] hydrogen shift: 6 computed examples (gas phase, electronic energies; closed-shell steps only; machine-learned potential)

barrier, reaction energy in kcal/mol
C=CN(C)CC(C)(S)N=O → C/C=[N+](/C)[CH-]C(C)(S)N=O: 51 ± 1, 27 ± 1
N#CC([O-])=C=[SH+] → N#CC(O)=C=S: 22 ± 2, -28 ± 1
[NH+]#CCN → N#CC[NH3+]: 47 ± 1, -12 ± 1
CC(=O)CCC#[NH+] → CC(=[OH+])CC=C=N: 24 ± 1, 19 ± 1
NNC#CC=C=O → N=[NH+]/[C-]=C/C=C=O: 56 ± 1, 16 ± 1
COCC#[NH+] → C[OH+]CC#N: 53 ± 1, 9 ± 1